Loss of nitrogen, calculated (gas phase, no zero-point energy; reactants and products apart; ±0.8 kcal/mol)

(barrier, reaction energy; kcal/mol)
N=CC(N)S.O=c1onns1>>N#N.NC(S)/C=[NH+]/[S-].O=C=O  -4.8  -78.3
N=CC(N)S.O=c1onns1>>N#N.N=CC(S)[NH2+][S-].O=C=O  -4.1  -68.4
CC(N)(N=N)/C(C#N)=N/NS>>C/C(N)=C(/C#N)NNS.N#N  13.1  -50.0
COC1(Cl)N=NSC1=N>>COC1(Cl)SC1=N.N#N  20.4  -28.8
CC1=C=CC(N=N)=NC1>>CC1=C=C[C]NC1.N#N  28.3  -15.1